Calculated reaction path (gas phase, electronic energies; ±0.7 kcal/mol)

C=C/C(C)=C(/N=N)ONC → C=CC(C)C(=O)N=N.C=N

Start (Å)
C -1.90 0.51 -2.35
C -1.47 0.31 -1.10
C -0.19 0.80 -0.60
C 0.68 1.61 -1.50
C 0.17 0.51 0.69
N 1.41 0.96 1.15
N 1.67 0.66 2.34
O -0.72 -0.10 1.52
N -0.27 -1.35 2.11
C 0.20 -2.25 1.08
H -2.86 0.12 -2.68
H -1.33 1.08 -3.07
H -2.08 -0.25 -0.41
H 1.59 1.92 -1.00
H 0.14 2.49 -1.85
H 0.95 1.03 -2.38
H 2.60 1.05 2.53
H 0.51 -1.05 2.69
H -0.63 -2.52 0.43
H 0.55 -3.15 1.59
H 1.02 -1.85 0.47

Saddle point (Å), 23.8 kcal/mol above the start
C -1.85 0.47 -2.21
C -1.49 0.45 -0.91
C -0.16 0.75 -0.43
C 0.92 1.14 -1.39
C -0.00 0.85 0.99
N 1.34 1.22 1.44
N 1.72 0.46 2.35
O -0.87 0.56 1.80
N -0.66 -1.79 1.80
C 0.13 -1.98 0.69
H -2.86 0.25 -2.50
H -1.15 0.73 -2.99
H -2.22 0.19 -0.15
H 1.87 1.29 -0.89
H 0.65 2.06 -1.90
H 1.04 0.37 -2.16
H 2.65 0.79 2.64
H -0.08 -1.46 2.57
H -0.32 -2.65 -0.04
H 1.19 -2.20 0.86
H 0.18 -0.97 0.10

Product (Å), -26.5 kcal/mol from the start
C -2.00 0.70 -2.02
C -1.37 0.23 -0.94
C 0.03 0.58 -0.54
C 0.72 1.61 -1.44
C 0.05 1.08 0.88
N 1.39 1.18 1.45
N 1.70 0.19 2.13
O -0.88 1.45 1.54
N -0.58 -2.14 1.50
C 0.29 -3.02 1.18
H -3.01 0.39 -2.25
H -1.53 1.39 -2.71
H -1.88 -0.46 -0.28
H 1.73 1.82 -1.09
H 0.16 2.55 -1.45
H 0.78 1.24 -2.46
H 2.63 0.37 2.52
H -0.16 -1.46 2.13
H 0.01 -3.82 0.51
H 1.31 -3.01 1.55
H 0.63 -0.33 -0.54

Changing bonds at start, saddle and product (Å; atoms numbered as listed): O8–N9 1.45, 2.36, 3.61; C10–H21 1.10, 1.18, 3.21; C3–H21 3.10, 1.82, 1.10